Computed barriers for different R in [R]C1CCC(C(F)(F)F)C1=O ([1,3] hydrogen shift) (electronic energies, gas phase; closed-shell steps only; lowest routes found; machine-learned potential, ±0.8 kcal/mol)

R = fluoro: O=C1[C@H](F)CC[C@H]1C(F)(F)F → OC1=C(C(F)(F)F)CCC1F

barrier, reaction energy (kcal/mol)
R = H, 73.7, 7.2
R = fluoro, 75.3, 4.0
R = chloro, 76.0, 5.2
R = hydroxymethyl, 77.2, 8.6
R = amino, 78.4, 6.9